Calculated barriers (gas phase, electronic energies; relative to separate molecules)

# C=C=COC(F)(F)F.O=CO
1. C=CC(OC=O)OC(F)(F)F; barrier 1.42 ± 0.03 eV
2. C/C(=C\OC(F)(F)F)OC=O; barrier 1.53 ± 0.03 eV
3. C=C(COC(F)(F)F)OC=O; barrier 1.54 ± 0.03 eV
4. C#CCOC(F)(F)F.O=CO; barrier 1.59 ± 0.03 eV
5. C#CC(OC(F)(F)F)C(O)O; barrier 1.84 ± 0.03 eV
6. O=COC/C=C\OC(F)(F)F; barrier 1.90 ± 0.03 eV
7. C#CC(OCO)OC(F)(F)F; barrier 2.29 ± 0.03 eV

---

# C=C=CC=O.O=CO
1. C=C=CC(O)OC=O; barrier 0.58 ± 0.01 eV
2. C/C(=C\C=O)OC=O; barrier 1.46 ± 0.02 eV
3. C=C(/C=C\O)C(=O)O; barrier 1.77 ± 0.02 eV
4. C=C=C=COC(O)O; barrier 2.00 ± 0.02 eV
5. C=C(C=C=O)C(O)O; barrier 2.39 ± 0.02 eV